Computed reactions, easiest found (electronic energies, gas phase; products apart; from a machine-learned potential)

Reactant: COC(=C=CF)CBr
Product: C=C(OC)/C(Br)=C\F
Reaction energy: -11.2 ± 0.6 kcal/mol
Barrier: 51.5 ± 2.1 kcal/mol

Reactant: COC(=C=CF)CBr
Product: C=O.FCC#CCBr
Reaction energy: +15.4 ± 0.6 kcal/mol
Barrier: 54.2 ± 0.6 kcal/mol

Reactant: COC(=C=CF)CBr
Product: Br.C=C(C#CF)OC
Reaction energy: +33.9 ± 0.6 kcal/mol
Barrier: 55.2 ± 0.6 kcal/mol

Reactant: COC(=C=CF)CBr
Product: C#C/C(=C/Br)OC.F
Reaction energy: +13.7 ± 0.6 kcal/mol
Barrier: 58.4 ± 0.6 kcal/mol

Reactant: COC(=C=CF)CBr
Product: C#C/C(=C\Br)OC.F
Reaction energy: +13.8 ± 0.6 kcal/mol
Barrier: 61.0 ± 0.6 kcal/mol

Reactant: COC(=C=CF)CBr
Product: COC1(Br)C/C1=C\F
Reaction energy: +7.8 ± 0.6 kcal/mol
Barrier: 62.7 ± 2.1 kcal/mol

Reactant: COC(=C=CF)CBr
Product: C/C(=C\F)C(=O)CBr
Reaction energy: -38.2 ± 0.6 kcal/mol
Barrier: 63.6 ± 0.6 kcal/mol